Calculated barriers for different R in [R]C1=CC(=O)C=CC1=O with hydrogen fluoride (addition) (electronic energies, gas phase; relative to separate molecules; closed-shell steps only; lowest routes found; from a machine-learned potential, ±0.8 kcal/mol)

R = fluoromethyl: F.O=C1C=CC(=O)C(CF)=C1 → O=C1C=CC(=O)[C@H](CF)[C@H]1F

| R | barrier (kcal/mol) | reaction energy (kcal/mol) |
|---|---|---|
| chloromethyl | 55.8 | -3.7 |
| cyclopropyl | 56.8 | -1.1 |
| dimethylphosphino | 52.0 | -4.1 |
| trimethylsilyl | 50.5 | -4.6 |
| fluoromethyl | 56.7 | -3.4 |
| isopropyl | 55.2 | -0.9 |
| methylthio | 59.2 | 0.8 |